Isomers by computed energy, kcal/mol (gas phase, electronic energies; best shapes found; machine-learned potential, ±0.5 kcal/mol)

| isomer | energy |
|---|---|
| CNC(O)/C=C(/C)N | 0.0 |
| C/C(N)=C/C(C)NO | 28.1 |
| CC(=N)CC(C)[NH2+][O-] | 40.7 |
| C/C(N)=C/C(C)[NH2+][O-] | 42.0 |

| isomer | energy |
|---|---|
| O=C(Cl)/C=C(\S)Cl | 0.0 |
| O=C(Cl)CC(=S)Cl | 0.6 |
| O/C(Cl)=C\C(=S)Cl | 3.5 |
| OC(Cl)=C=C(S)Cl | 39.0 |